Easiest reactions found, calculated (gas phase, no zero-point energy; reactants and products apart; closed-shell steps only; machine-learned potential)

product, barrier, reaction energy (kcal/mol)

Start: BCB(O)C#C.C1=C2OC2CO1
BCB(C#C)O[C@H]1OC[C@@H]2O[C@H]12	2.7 ± 0.8	-73.8 ± 0.8

Start: O=C1CCCC1CCS
C=CC1CCCC1=O.S	73.1 ± 0.6	21.8 ± 0.6
OC1=CCCC1CCS	76.7 ± 0.6	12.2 ± 0.6
CCCC(=C=O)CCS	83.8 ± 0.6	23.6 ± 0.6
C=S.CC1CCCC1=O	84.9 ± 0.6	26.8 ± 0.6
O=C=CCCCCCS	86.8 ± 0.6	24.5 ± 0.6
O=CCC/C=C/CCS	88.5 ± 0.6	23.7 ± 0.6
C1C[C@H]2CCSO[C@H]2C1	96.4 ± 0.6	12.4 ± 0.6

Start: CC1C=C1C(C)(C)ON
CC(C)=C1CC1C.N=O	43.1 ± 0.7	11.4 ± 2.1

Start: C[C@H]1[C@@H](C)[C@H](CNO)[C@@H]1C[SiH3]
C[C@H]1[C@@H](C)[C@H](C=N)[C@@H]1C[SiH3].O	62.6 ± 0.8	-25.0 ± 0.8
C/C=C/CNO.C/C=C/C[SiH3]	70.9 ± 2.1	21.6 ± 0.8

Start: C/C(CS)=N/CCl
C=N/C(C)=C/S.Cl	42.8 ± 0.5	16.6 ± 0.5
C=NC(C)(Cl)CS	49.5 ± 0.5	-1.6 ± 0.5
CC1(NCCl)CS1	54.1 ± 0.5	0.3 ± 0.5
C=C(C)/N=C\Cl.S	60.2 ± 0.5	16.5 ± 0.5
C=C(CS)NCCl	65.8 ± 0.5	0.5 ± 0.5

Start: C=C(O)C(NC)OCN
C=C(O)C=O.CNCN	52.0 ± 0.6	8.5 ± 0.6
C=C(O)/C=N/C.NCO	59.5 ± 0.6	6.8 ± 0.6
C=C(O)C(O)NC.C=N	61.0 ± 0.6	19.4 ± 0.6
C/N=C/C(C)=O.NCO	63.5 ± 0.6	2.1 ± 0.6

Start: CC[C@H](CC=O)[C@H](C)O
CC[C@@H]1C[C@@H](O)O[C@H]1C	34.6 ± 0.4	-10.2 ± 0.4
CC=O.CCCCC=O	88.4 ± 0.4	13.1 ± 0.4
C.CCC(C=O)CC=O	90.1 ± 0.4	10.2 ± 0.4

Start: CNCCOC
C=COC.CN	69.1 ± 0.5	12.1 ± 0.4

Start: C[SiH2]C1=NCOCS1
C=NC(=S)[SiH2]C.C=O	37.6 ± 0.6	30.8 ± 0.6
[C-]#[N+]COCS[SiH2]C	38.7 ± 0.6	9.1 ± 0.6
C/[SiH]=C1\NCOCS1	55.4 ± 0.6	28.2 ± 0.6
C[SiH2]/C=N/COC=S	57.5 ± 0.6	12.5 ± 0.6
C=NC([SiH2]C)SC=O	67.8 ± 0.6	3.0 ± 0.6
C[Si@H]1[C@H]2SCOCN21	79.7 ± 0.6	7.6 ± 0.6

Start: CC(Br)C/C=N\C(=O)O
CC(Br)CC=N.O=C=O	34.2 ± 0.6	-6.3 ± 0.6
CC(Br)/C=C/N=C(O)O	35.3 ± 0.6	11.2 ± 0.6
CC(Br)/C=C/N=C=O.O	55.7 ± 0.6	15.7 ± 0.6
CC(Br)/C=C\N=C=O.O	56.7 ± 0.6	15.1 ± 0.6
Br.C=CC/C=N\C(=O)O	57.7 ± 0.6	23.5 ± 0.7
C[C@H](Br)[C@H]1CN=C(O)O1	68.6 ± 0.6	3.4 ± 0.6

Start: C=C1O/C1=N\C(C)(C)N
C=C1C(=O)N1C(C)(C)N	33.8 ± 0.6	-10.2 ± 0.7
C#C/C(O)=N/C(C)(C)N	54.5 ± 0.6	-19.2 ± 0.6

Start: C1=C2CCON12.CCP1CCO1
CCP1CC[C@H]2N3OCC[C@]23O1	38.1 ± 2.2	-85.2 ± 0.8